Loss of fluoromethane, calculated barrier and reaction energy (electronic energies, gas phase; products apart; closed-shell steps only; machine-learned potential)

barrier, reaction energy in kJ/mol
C/[N+](=C\S)[B-](F)(F)F>>CF.F[B-](F)=NC=[SH+]  375 ± 3  215 ± 2
C[C@]1(F)CNC[C@H]1CF>>CC1(F)C=CNC1.CF  387 ± 9  85 ± 3
C[C@H]1C(=O)CC[C@H]1F>>CF.O=C1C=CCC1  403 ± 2  105 ± 2
CP(C)C(=O)F>>CF.CP=C=O  420 ± 2  156 ± 2